Isomers, calculated energies in kcal/mol (gas phase, no zero-point energy; best shapes found; machine-learned potential, ±0.7 kcal/mol)

isomer,energy
C=NC1(C)C(=C)[SiH2]/C1=C\Cl,0.0
C=NC(C)(C#CCl)C(=C)[SiH3],24.4
C=NC1(C(=C)[SiH3])C(C)=C1Cl,28.9